Computed barriers and reaction energies (gas phase, electronic energies; products apart; from a machine-learned potential, ±0.5 kcal/mol)

N#C[N:2](C=[CH2:1])[CH2:3][OH:4]>>N#C/[N:2]=C/[CH3:1].[CH2:3]=[O:4]
broken N2-C3, O4-H5; formed C1-H5
barrier 40.6 kcal/mol, ΔE 13.6 kcal/mol

C=C[N:1](C#[N:2])[CH2:3][OH:4]>>C=C[N:1]=C=[NH:2].[CH2:3]=[O:4]
broken N1-C3, O4-H5; formed N2-H5
barrier 42.6 kcal/mol, ΔE 22.2 kcal/mol

N#C[N:2](C=[CH2:1])[CH2:3][OH:4]>>N#C/[N:2]=C\[CH3:1].[CH2:3]=[O:4]
broken N2-C3, O4-H5; formed C1-H5
barrier 45.5 kcal/mol, ΔE 13.6 kcal/mol

C=C[N:1](C#N)[CH2:2][OH:3]>>C=C[NH:1]C#N.[CH2:2]=[O:3]
broken N1-C2, O3-H4; formed N1-H4
barrier 56.3 kcal/mol, ΔE 18.2 kcal/mol

OC[N:3](C#[N:4])[CH:2]=[CH2:1]>>OC[N:3]=C=[NH:4].[CH:1]#[CH:2]
broken C1-H5, C2-N3; formed N4-H5
barrier 71.9 kcal/mol, ΔE 41.1 kcal/mol